Calculated reactions, lowest barriers found (gas phase, no zero-point energy; reactants and products apart; closed-shell steps only; from a machine-learned potential)

From CCC(C)[SiH2]OC

| product | reaction energy (kcal/mol) | barrier (kcal/mol) | kind |
|---|---|---|---|
| C/C=C/C.CO[SiH3] | +28.8 ± 0.5 | 67.6 ± 0.5 |  |
| C=O.CCC(C)[SiH3] | +48.1 ± 0.5 | 81.5 ± 0.5 | loss of formaldehyde |
| C.CCC(C)[SiH]=O | +15.8 ± 0.5 | 88.8 ± 0.5 | loss of methane |
| C.C/C=C/[SiH2]OC | +16.3 ± 0.5 | 90.0 ± 2.1 | loss of methane |
| C.C/C=C/C.O=[SiH2] | +47.9 ± 0.5 | 91.0 ± 0.5 |  |
| CCCC(C)[SiH2]O | -12.8 ± 0.5 | 100.7 ± 0.5 |  |
| C=C.CC[SiH2]OC | +24.3 ± 0.5 | 109.9 ± 0.6 | loss of ethylene |


From C=C(F)[C@@H](/C=C/O)[C@H](P)CCl

| product | reaction energy (kcal/mol) | barrier (kcal/mol) | kind |
|---|---|---|---|
| C/C(F)=C/C=C/O.P=CCCl | +16.6 ± 0.8 | 45.2 ± 0.8 |  |
| C[C@@]1(F)[C@H]([C@H](P)CCl)[C@H]1C=O | -5.5 ± 0.8 | 57.0 ± 0.8 |  |
| C/C(F)=C/C=C/O.P/C=C/Cl | +17.2 ± 0.8 | 58.8 ± 0.8 |  |
| C=C(F)C(/C=C/O)C(=C)P.Cl | +18.0 ± 0.8 | 60.6 ± 0.8 | loss of hydrogen chloride |
| O[C@H]1C=C([C@H](P)CCl)[C@@H](F)C1 | -18.0 ± 0.8 | 74.1 ± 0.8 |  |


From N[C@@H]1C[C@@]1(N)Br.O=C1ONC2=C1C2

| product | reaction energy (kcal/mol) | barrier (kcal/mol) | kind |
|---|---|---|---|
| N[C@@]1(Br)C[C@H]1NC(=O)ONC1=CC1 | -41.2 ± 0.9 | 42.3 ± 0.9 |  |